Computed reactions and their energies (electronic energies, gas phase; relative to separate molecules; from a machine-learned potential, ±0.8 kcal/mol)

Reactant: C=C(C)C1CS1.c1cc[nH]c1
Product: CC1=CCS[C@@H]2NC=C[C@@H]2C1
Reaction energy: -13.8 kcal/mol

Reactant: C=C(C)C1CS1.c1cc[nH]c1
Product: C=C(C[C@@H]1CC=CN1)[C@H]1CS1
Reaction energy: 0.4 kcal/mol

Reactant: C=C(C)C1CS1.c1cc[nH]c1
Product: CC(C)([C@@H]1C=CN=C1)[C@H]1CS1
Reaction energy: -6.8 kcal/mol

Reactant: C=C(C)C1CS1.c1cc[nH]c1
Product: C=C(C)[C@@]1([C@H]2C=CCN2)CS1
Reaction energy: 4.0 kcal/mol

Reactant: C=C(C)C1CS1.c1cc[nH]c1
Product: C=C(C[C@@H]1C=CCN1)[C@H]1CS1
Reaction energy: 6.4 kcal/mol